Easiest reactions found, calculated (electronic energies, gas phase; reactants and products apart; from a machine-learned potential, ±2 kJ/mol)

# N/C(F)=C/[SiH2]C#CCl
  N=C(F)C1[SiH2]/C1=C\Cl   barrier 206 kJ/mol; reaction energy 19 kJ/mol
  N=C(F)C[SiH2]C#CCl   barrier 262 kJ/mol; reaction energy -28 kJ/mol
  C#CCl.N=C(F)C=[SiH2]   barrier 272 kJ/mol; reaction energy 232 kJ/mol
  N/C(F)=C/[SiH]=C\[C]Cl   barrier 275 kJ/mol; reaction energy 182 kJ/mol


# O=CC1C=CNC1
  O[C@@H]1[C@@H]2C=NC[C@H]12   barrier 160 kJ/mol; reaction energy 46 kJ/mol
  C1=CCN=C1.C=O   barrier 273 kJ/mol; reaction energy 83 kJ/mol
  O/C=C1\C=CNC1   barrier 297 kJ/mol; reaction energy 19 kJ/mol


# C=CCO[C@@H]1C(=C)C[C@@]1(C)O
  C=CCO/C=C(/C)CC(C)=O   barrier 199 kJ/mol; reaction energy -78 kJ/mol
  C.C=CCOC1C(=C)CC1=O   barrier 376 kJ/mol; reaction energy 61 kJ/mol
  C#CC(OCC=C)C(C)(C)O   barrier 451 kJ/mol; reaction energy 38 kJ/mol


# C=COC.O=C(Cl)CC1CO1
  COCCO/C(Cl)=C\C1CO1   barrier 206 kJ/mol; reaction energy 29 kJ/mol
  CO[C@@](Cl)(CC=O)C[C@@H]1CO1   barrier 280 kJ/mol; reaction energy -57 kJ/mol


# CC#CCBO.CNN=C=C=N
  C/C=C(CBO)/C(C#N)=N/NC   barrier 70 kJ/mol; reaction energy -322 kJ/mol


# C=CC(=C)C.C=CCC(=O)Cl
  CC1=CCCC(CC(=O)Cl)C1   barrier 102 kJ/mol; reaction energy -191 kJ/mol
  C=C/C=C(/Cl)OC(C)C(=C)C   barrier 144 kJ/mol; reaction energy 6 kJ/mol


# C=C1NC(CC=O)O1
  C=C=O.N=CCC=O   barrier 146 kJ/mol; reaction energy 18 kJ/mol
  C=C=N.O=CCC=O   barrier 208 kJ/mol; reaction energy 54 kJ/mol
  C=C1NC(/C=C/O)O1   barrier 285 kJ/mol; reaction energy 26 kJ/mol


# C=CO.CCC(=O)Cl
  CCC(O)(Cl)CC=O   barrier 81 kJ/mol; reaction energy -71 kJ/mol
  C=COC(=O)CC.Cl   barrier 84 kJ/mol; reaction energy -32 kJ/mol
  C/C=C(\Cl)OC(C)O   barrier 152 kJ/mol; reaction energy -7 kJ/mol
  C/C=C(/Cl)OC(C)O   barrier 156 kJ/mol; reaction energy -7 kJ/mol
  CCC(=O)C(O)CCl   barrier 165 kJ/mol; reaction energy -72 kJ/mol
  C=COC(O)(Cl)CC   barrier 170 kJ/mol; reaction energy -14 kJ/mol
  CCC(Cl)OCC=O   barrier 227 kJ/mol; reaction energy -13 kJ/mol